Calculated reaction path (electronic energies, gas phase; from a machine-learned potential, ±0.6 kcal/mol)

C=C=C(CC)/N=N/C=C → C=C1CC=NN=C1CC (ring closure (ring of 6))

19
reactant, positions in Å
C -2.93 0.13 0.80
C -1.63 0.16 0.77
C -0.31 0.12 0.71
C 0.57 -0.45 1.78
C 1.14 -1.81 1.38
N 0.39 0.55 -0.46
N -0.20 1.43 -1.13
C 0.45 1.75 -2.34
C 1.06 0.85 -3.13
H -3.48 -0.72 0.44
H -3.49 0.98 1.17
H 1.39 0.25 1.96
H 0.00 -0.53 2.70
H 1.81 -2.19 2.15
H 1.69 -1.74 0.45
H 0.33 -2.53 1.25
H 0.32 2.78 -2.63
H 1.47 1.15 -4.08
H 1.11 -0.18 -2.83

19
transition state, 35.7 kcal/mol above the reactant
C -2.33 -0.04 -0.19
C -1.06 0.18 0.05
C 0.12 0.49 0.70
C 0.68 -0.43 1.75
C 0.96 -1.83 1.22
N 0.92 1.40 0.18
N 0.28 2.28 -0.62
C 0.20 1.90 -1.88
C 0.36 0.56 -2.26
H -2.67 -0.57 -1.07
H -3.09 0.31 0.51
H 1.60 0.03 2.11
H -0.02 -0.48 2.59
H 1.35 -2.47 2.01
H 1.69 -1.80 0.42
H 0.04 -2.29 0.84
H -0.23 2.62 -2.56
H 0.01 0.24 -3.23
H 0.90 -0.14 -1.64

19
product, -42.0 kcal/mol relative to the reactant
C -1.84 -0.64 -0.16
C -0.79 0.11 -0.50
C 0.25 0.54 0.45
C 0.60 -0.30 1.65
C 1.24 -1.63 1.27
N 0.95 1.60 0.26
N 0.59 2.48 -0.80
C -0.03 2.00 -1.80
C -0.51 0.59 -1.89
H -2.59 -0.91 -0.90
H -1.99 -0.99 0.85
H 1.27 0.29 2.26
H -0.31 -0.47 2.23
H 1.47 -2.21 2.16
H 2.17 -1.46 0.73
H 0.58 -2.22 0.63
H -0.25 2.70 -2.60
H -1.39 0.51 -2.53
H 0.28 -0.03 -2.35

Changing bonds at start, saddle and product (Å; atoms numbered as listed): C2–C9 4.78, 2.74, 1.50


CC(C)C/C(=C\O)ON → CC(C)CC(C=O)ON

22
reactant, positions in Å
C 0.71 1.04 1.72
C 1.40 0.12 0.73
C 1.25 -1.34 1.15
C 0.92 0.36 -0.71
C -0.53 0.06 -0.96
C -1.51 0.97 -0.93
O -1.21 2.28 -0.60
O -0.71 -1.28 -1.23
N -2.09 -1.59 -1.48
H -0.36 0.84 1.74
H 1.11 0.90 2.72
H 0.84 2.09 1.44
H 2.47 0.36 0.73
H 1.70 -1.50 2.13
H 0.20 -1.61 1.22
H 1.73 -2.01 0.44
H 1.50 -0.25 -1.40
H 1.09 1.41 -0.97
H -2.54 0.71 -1.10
H -1.91 2.83 -0.94
H -2.10 -1.86 -2.46
H -2.22 -2.45 -0.95

22
transition state, 65.2 kcal/mol above the reactant
C 0.68 1.08 1.78
C 1.37 0.19 0.76
C 1.19 -1.28 1.11
C 0.88 0.50 -0.67
C -0.53 0.11 -0.91
C -1.61 1.00 -0.75
O -1.46 2.27 -0.25
O -0.63 -1.14 -1.43
N -1.99 -1.60 -1.55
H -0.40 0.91 1.78
H 1.05 0.86 2.79
H 0.84 2.13 1.57
H 2.44 0.42 0.77
H 1.65 -1.50 2.07
H 0.14 -1.54 1.18
H 1.65 -1.93 0.36
H 1.51 -0.02 -1.39
H 0.97 1.58 -0.84
H -2.62 0.58 -0.82
H -1.36 1.75 -1.61
H -2.08 -1.78 -2.54
H -1.95 -2.51 -1.10

22
product, -7.0 kcal/mol relative to the reactant
C 0.47 0.54 1.82
C 1.34 0.10 0.66
C 1.51 -1.42 0.66
C 0.88 0.65 -0.69
C -0.59 0.50 -1.07
C -1.51 1.40 -0.27
O -1.41 2.60 -0.28
O -0.99 -0.86 -0.94
N -2.30 -0.98 -1.51
H -0.52 0.08 1.76
H 0.91 0.23 2.77
H 0.34 1.62 1.85
H 2.34 0.53 0.81
H 1.97 -1.75 1.59
H 0.55 -1.92 0.55
H 2.15 -1.74 -0.16
H 1.47 0.19 -1.48
H 1.07 1.72 -0.73
H -2.28 0.89 0.33
H -0.71 0.81 -2.12
H -2.16 -1.50 -2.38
H -2.77 -1.62 -0.88

Changing bonds at start, saddle and product (Å; atoms numbered as listed): O7–H20 0.96, 1.46, 2.66; C5–H20 3.10, 1.96, 1.10


C=C([SiH3])C(O)OCNC → C=C([SiH3])C=O.C=O.CN

22
reactant, positions in Å
C -1.42 2.93 0.69
C -1.25 1.72 0.16
Si -2.69 0.57 -0.14
C 0.14 1.26 -0.20
O 0.05 0.52 -1.37
O 0.71 0.52 0.89
C 0.82 -0.87 0.71
N 1.89 -1.17 -0.24
C 2.02 -2.60 -0.48
H -0.59 3.61 0.84
H -2.40 3.29 1.00
H -2.99 0.43 -1.58
H -3.87 1.15 0.54
H -2.43 -0.77 0.42
H 0.80 2.13 -0.31
H 0.88 0.02 -1.45
H 1.02 -1.27 1.71
H -0.09 -1.32 0.33
H 2.76 -0.80 0.14
H 2.18 -3.18 0.44
H 2.85 -2.78 -1.15
H 1.11 -2.96 -0.95

22
transition state, 21.6 kcal/mol above the reactant
C -1.43 2.95 0.57
C -1.31 1.75 -0.00
Si -2.75 0.60 -0.28
C 0.01 1.32 -0.51
O 0.09 0.43 -1.39
O 0.70 0.46 1.22
C 0.73 -0.83 0.98
N 1.83 -1.10 -0.14
C 2.03 -2.50 -0.51
H -0.57 3.60 0.70
H -2.38 3.32 0.93
H -3.07 0.44 -1.71
H -3.92 1.18 0.41
H -2.48 -0.74 0.29
H 0.83 2.04 -0.37
H 1.45 -0.53 -0.91
H 1.05 -1.46 1.82
H -0.16 -1.27 0.50
H 2.68 -0.66 0.21
H 2.32 -3.07 0.36
H 2.79 -2.59 -1.28
H 1.09 -2.89 -0.89

22
product, 14.5 kcal/mol relative to the reactant
C -1.72 3.03 0.50
C -1.59 1.87 -0.14
Si -3.00 0.71 -0.53
C -0.24 1.46 -0.57
O -0.02 0.42 -1.16
O 0.72 0.64 1.94
C 0.58 -0.56 1.86
N 2.27 -1.47 -0.16
C 2.40 -2.73 -0.88
H -0.85 3.65 0.71
H -2.67 3.40 0.85
H -3.15 0.53 -1.98
H -4.23 1.32 0.02
H -2.78 -0.60 0.11
H 0.58 2.16 -0.33
H 1.73 -0.81 -0.72
H 1.12 -1.25 2.52
H -0.09 -1.01 1.12
H 3.18 -1.05 -0.02
H 2.97 -3.44 -0.27
H 2.89 -2.66 -1.85
H 1.41 -3.16 -1.03

Changing bonds at start, saddle and product (Å; atoms numbered as listed): C4–O6 1.44, 2.05, 2.81; O5–H16 0.97, 1.73, 2.19; C7–N8 1.46, 1.59, 2.78; N8–H16 1.97, 1.04, 1.01